Easiest computed reactions found for CS(=O)(=O)/C=C/O, by partner (gas phase, electronic energies; relative to separate molecules; closed-shell steps only; ±0.7 kcal/mol)

barrier and reaction energy in kcal/mol
dimethylamine → C[NH+](C)C(O)C=S(C)(=O)[O-]   10.7   6.7
hydrogen bromide → CS(=O)(=O)CC(O)Br   29.7   -20.0
phosphine → CS(=O)(O)=CC(O)P   44.5   24.7
cyclopentadiene → CS1(=O)=CC(O)C2CC=CC2O1   37.0   17.2
pyrrole → CS(=O)(=O)[C@H]1[C@H](O)[C@@H]2C=C[C@H]1N2   21.3   -4.7
ozone → CS(=O)(=O)[C@H]1OOO[C@@H]1O   4.6   -53.7
trimethylphosphine → CP(C)CC(O)C=S(C)(=O)O   66.3   20.9
water → CS(=O)(O)=CC(O)O   32.3   26.1
hydrogen chloride → CS(=O)(=O)CC(O)Cl   33.2   -19.8